[1,5] shift of a group, calculated reaction energy and barrier (gas phase, electronic energies; closed-shell steps only; machine-learned potential)

(reaction energy, barrier; eV)
- C=N/C=C(/CC(=O)O)NS → N=C(/C=N\CS)CC(=O)O: -0.15 ± 0.03, 1.50 ± 0.03
- CN1C/C1=C\C=C\N → C/N=C1/C=CC(N)C1: -1.75 ± 0.02, 1.64 ± 0.09
- N[SiH2]OC#CC(=O)F → N[SiH2]OC(F)=C=C=O: -0.18 ± 0.02, 1.69 ± 0.02
- C/C=C(Cl)\C(N)=C/OC → CC(C)/C(Cl)=C(/N)C=O: -1.10 ± 0.03, 2.22 ± 0.09
- C=C/C(C)=N\CC#CBC → C=N/C(C)=C/CC#CBC: 0.03 ± 0.03, 3.06 ± 0.09
- C/C(C=C=S)=C(\F)C(C)Cl → CC(=S)/C=C(C)\C(F)=C/Cl: 0.09 ± 0.03, 3.17 ± 0.03